Dissociation, calculated barrier and reaction energy (electronic energies, gas phase; products in contact; from a machine-learned potential)

(barrier, reaction energy; kcal/mol)
O=C(O)/C=[O+]\CS → C=[SH+].O=CC(=O)O: 2.7 ± 0.5, -0.1 ± 0.5
NC1(Br)C=C/C(=C\S)O1 → [Br-].[NH2+]=C1C=C/C(=C\S)O1: 5.2 ± 0.7, -3.9 ± 0.7
N/C=C/C(S)(Br)ON → NO/C(S)=C/C=[NH2+].[Br-]: 5.9 ± 0.6, +5.3 ± 0.6
CCC(O)(Br)/C=C(/N)OC → CC/C(O)=C/C(=[NH2+])OC.[Br-]: 7.5 ± 0.7, -7.0 ± 0.8
C#CC(N)(Cl)NC(=C)CC → C#C/C(N)=[NH+]\C(=C)CC.[Cl-]: 8.2 ± 0.7, -13.8 ± 0.7
CC1=C(Cl)C1(F)S → CC1=C(Cl)C1=[SH+].[F-]: 40.5 ± 0.5, +37.9 ± 0.5
CCOC(Cl)([SiH2]SC)SN → CC/[O+]=C(\Cl)[SiH2]SC.N[S-]: 50.0 ± 2.1, +49.7 ± 2.1